Calculated reactions (gas phase, no zero-point energy; relative to separate molecules; closed-shell steps only)

C=[O+][O-].COCC=N

| product | barrier (kcal/mol) | kind |
|---|---|---|
| COCC1NCOO1 | -7.1 ± 0.6 | [3+2] cycloaddition |
| COC(C=N)COO | 25.1 ± 0.6 | addition |

* * *

C[C@@H]1CN(N)[C@@]1(C)Br

| product | barrier (kcal/mol) | kind |
|---|---|---|
| C[C@H](Br)[C@H](C)CN=N | 52.6 ± 2.1 |  |
| CC1=N[NH2+]CC1C.[Br-] | 53.3 ± 2.1 | loss of bromide |

* * *

CC1=CSCC=C1

| product | barrier (kcal/mol) | kind |
|---|---|---|
| C=C/C=C(/C)C=S | 31.6 ± 0.5 | ring opening |
| CC1=CC=CSC1 | 49.8 ± 0.5 | [1,5] hydrogen shift |
| CC1C=C[CH-][S+]=C1 | 53.3 ± 0.5 | hydrogen shift |
| CC1=CC[C@@H]2S[C@H]12 | 67.8 ± 0.5 |  |

* * *

CC1CC2CO[BH2-][NH+]12

| product | barrier (kcal/mol) | kind |
|---|---|---|
| C=CC.[BH2-]1[NH+]=CCO1 | 69.6 ± 0.6 | retro-[2+2] cycloaddition |

* * *

CC(=O)O.N=CS

| product | barrier (kcal/mol) | kind |
|---|---|---|
| CC(=O)OC(N)S | 10.9 ± 0.5 | addition |
| C=C(O)OC(N)S | 37.3 ± 0.5 | addition |

* * *

O=C1CCO/C1=C\F

| product | barrier (kcal/mol) | kind |
|---|---|---|
| FC1OC2=C1OCC2 | 69.8 ± 0.6 | ring closure (ring of 4) |
| OC1=CCO/C1=C\F | 76.5 ± 0.6 | [1,3] hydrogen shift |
| C=CC(=O)/C(O)=C/F | 80.3 ± 0.6 |  |
| C=CO/C(C=O)=C\F | 86.7 ± 0.6 |  |

* * *

C=CC=N.C=COC

| product | barrier (kcal/mol) | kind |
|---|---|---|
| COCCCC=C=N | 43.3 ± 0.6 | addition |

* * *

C=CC=C.C[Si](C)(C)C=N

| product | barrier (kcal/mol) | kind |
|---|---|---|
| C[Si](C)(C)C1CC=CCN1 | 25.3 ± 0.8 | [4+2] cycloaddition |
| C=CC(C)N[C][Si](C)(C)C | 41.8 ± 0.8 | addition |
| C=CCC/N=C/[Si](C)(C)C | 72.8 ± 0.8 | addition |

* * *

C=[N+](C)[O-].CP(C)C=N

| product | barrier (kcal/mol) | kind |
|---|---|---|
| CN1CC(P(C)C)NO1 | 17.1 ± 0.6 | [3+2] cycloaddition |
| CN(O)C/N=C/P(C)C | 27.6 ± 0.7 | addition |
| C=NC.CP(C)(=O)C=N | 36.4 ± 0.7 | substitution at oxygen |
| CN(CP(C)C)OC=N | 60.5 ± 2.1 |  |
| C/N=C/P(C)C.C=NO | 69.0 ± 0.6 |  |

* * *

Cl.N=COc1ccccc1

| product | barrier (kcal/mol) | kind |
|---|---|---|
| NC(Cl)Oc1ccccc1 | 11.2 ± 0.7 | addition |
| N=CO[C@@H]1C=CC=C[C@H]1Cl | 52.9 ± 0.8 | addition |

* * *

C#[N+][O-].N=CC1CCC1

| product | barrier (kcal/mol) | kind |
|---|---|---|
| C#N.N=CC1CCOC1 | 90.3 ± 2.1 |  |

* * *

COC#CN(C)O

| product | barrier (kcal/mol) | kind |
|---|---|---|
| COC=C=[N+](C)[O-] | 35.3 ± 0.5 | [1,4] hydrogen shift |
| CN=C=C(O)OC | 41.6 ± 0.6 | [1,3] shift of a group |